Calculated reactions and barriers (gas phase, electronic energies; reactants and products apart; machine-learned potential, ±0.6 kcal/mol)

O[C:1](C[C:3](O)=[O:4])=[O:2].[FH:5] → O[C:1]1([F:5])C[C:3](O)([OH:4])[O:2]1 (two become one): broken F5–H6; formed C1–F5, O2–C3, O4–H6; ΔE +22.9 kcal/mol; barrier 41.2 kcal/mol

O=C(O)C[C:1](=O)[OH:2].[FH:3] → O=C(O)C[C:1](=O)[F:3].[OH2:2] (exchange): broken C1–O2, F3–H4; formed C1–F3, O2–H4; ΔE +7.3 kcal/mol; barrier 41.6 kcal/mol

O=[C:2](O)[CH2:1]C(O)=[O:3].[FH:4] → O=[C:2](O)[F:4].OC(=[CH2:1])[OH:3] (exchange): broken C1–C2, F4–H5; formed C2–F4, O3–H5; ΔE +28.7 kcal/mol; barrier 47.2 kcal/mol

O=C(O)[CH2:1][C:2](=O)O.[FH:3] → O=C(O)[CH3:1].O=[C:2](O)[F:3] (exchange): broken C1–C2, F3–H4; formed C1–H4, C2–F3; ΔE +1.8 kcal/mol; barrier 80.9 kcal/mol

O=C(O)[CH2:1][C:2](O)=[O:3].[FH:4] → O=C(O)[CH2:1][F:4].O[C:2][OH:3] (exchange): broken C1–C2, F4–H5; formed C1–F4, O3–H5; ΔE +62.1 kcal/mol; barrier 109.8 kcal/mol